Calculated relative energies of isomers, kcal/mol (gas phase, no zero-point energy; best shapes found; machine-learned potential, ±0.6 kcal/mol)

| isomer | energy |
|---|---|
| CC1=C(C=O)CCCS1 | 0.0 |
| CC(=S)C1=COC(C)C1 | 10.0 |
| CC(=S)C1=COCCC1 | 11.0 |
| CC(=S)[C@@H]1C=CC[C@H]1O | 16.2 |
| CC(=S)C1C=CCOC1 | 23.7 |
| C=CCC(C=O)C(C)=S | 25.4 |
| C=CCC1COSC1=C | 39.3 |